Lowest calculated barriers found (gas phase, no zero-point energy; relative to separate molecules)

reaction, reaction energy, barrier (kcal/mol)
OCC1=C2CP12>>C=C1P=C1CO  -25 ± 1  17 ± 2
OCC1=C2CP12>>C=PC#CCO  -25 ± 1  24 ± 1
OCC1=C2CP12>>OCC1=CC=P1  -13 ± 1  55 ± 1
C=CSC(=C)S.CC[C@H]1N[C@H]1N>>C=CS[C@@H](S)CN[C@@H]1N[C@@H]1CC  -17 ± 1  44 ± 1
C=CSC(=C)S.CC[C@H]1N[C@H]1N>>C=CS[C@@H](S)C[C@@]1(N)N[C@@H]1CC  -25 ± 1  85 ± 1